Calculated barriers (gas phase, electronic energies; relative to separate molecules; machine-learned potential)

Start: C=C/N=C(\F)C(C)(O)OC

| product | barrier (kJ/mol) | kind |
|---|---|---|
| C=CN[C@@]1(F)O[C@@]1(C)OC | 169 ± 3 |  |
| C=C/N=C(\F)C(C)=O.CO | 198 ± 3 | loss of methanol |
| C/C=N/[C@@]1(F)C[C@]1(O)OC | 384 ± 3 |  |
| C.C=C/N=C(\F)C(=O)OC | 394 ± 3 | loss of methane |

Start: COC1=C(C(C)=O)CCO1

| product | barrier (kJ/mol) | kind |
|---|---|---|
| COC(=O)C1(C(C)=O)CC1 | 185 ± 2 | [1,3] shift of a group |
| C=C(O)C1=C(OC)OCC1 | 276 ± 2 | [1,3] hydrogen shift |

Start: CSCC(=O)S.S/C=C\CS

| product | barrier (kJ/mol) | kind |
|---|---|---|
| CSC[C@@](O)(S)[C@H](C=S)CS | 123 ± 3 | addition |
| CSCC(=S)OC(CS)CS | 154 ± 3 | addition |

Start: NC1C=C1O.S/C(=C/Cl)[C-]1C2O[S+]12

| product | barrier (kJ/mol) | kind |
|---|---|---|
| N[C@@H]1C[C@@]1(O)[C@H](Cl)/C([S-])=C1/C2O[S+]12 | 35 ± 4 | addition |
| N[C@@H]1C[C@@]1(O)[C@@H](Cl)/C([S-])=C1/C2O[S+]12 | 38 ± 4 | addition |
| N/C=C/C=O.S/C(=C/Cl)[C-]1C2O[S+]12 | 45 ± 4 |  |
| N[C@@H]1[C-](O)[C@H]1[C@H](Cl)/C(S)=C1/C2O[S+]12 | 110 ± 4 | addition |
| N/C=C/C(=O)C(S)(CCl)[C-]1C2O[S+]12 | 126 ± 4 |  |
| NC1=C[C@@]1(O)[C@@](S)(CCl)[C-]1C2O[S+]12 | 133 ± 4 | addition |

Start: CC1(O)NNCO1

| product | barrier (kJ/mol) | kind |
|---|---|---|
| CC(=O)NNCO | 160 ± 2 |  |
| CC1=NNCO1.O | 197 ± 2 | loss of water |
| C=C(O)NNCO | 221 ± 2 |  |

Start: C#CCCN=S.FC(=S)OCCl

| product | barrier (kJ/mol) | kind |
|---|---|---|
| C#CCC/N=S1\SC1(F)OCCl | 39 ± 9 | [2+1] cycloaddition |
| C#CC/C=N/SSC(F)OCCl | 110 ± 9 | addition |
| O=C(F)SC1=CSN(CCl)CC1 | 231 ± 9 |  |
| Cl.FC(=S)OC1C=C1CCN=S | 290 ± 9 |  |